Computed activation energies (gas phase, electronic energies; relative to separate molecules; closed-shell steps only; machine-learned potential, ±0.8 kcal/mol)

reactant: C/C=C(\Cl)CN.NC#CN=C=O
product: C[C@@H]1C(=C=[NH2+])N=C([O-])[C@@]1(Cl)CN
barrier: 21.6 kcal/mol

reactant: C/C=C(\Cl)CN.NC#CN=C=O
product: C=CC(Cl)(CN)C(=O)NC#CN
barrier: 40.3 kcal/mol


reactant: CCC(=O)[C@@H](Br)C[C@@H](P)CC
product: Br.CCC(=O)/C=C/C(P)CC
barrier: 56.3 kcal/mol


reactant: CO/C=C(\C)SCO
product: C=O.COCC(C)=S
barrier: 37.6 kcal/mol

reactant: CO/C=C(\C)SCO
product: C=C=COC.OCS
barrier: 93.4 kcal/mol